Loss of methylamine, calculated (gas phase, no zero-point energy; products apart; closed-shell steps only; machine-learned potential, ±0.6 kcal/mol)

barrier, reaction energy in kcal/mol
- CN[C@H](O)[C@H]1C[C@@H]1Br → CN.O=C[C@H]1C[C@@H]1Br: 36.2, 12.3
- CNCNC(C)(S)SC → C=NC(C)(S)SC.CN: 49.6, 16.9
- CNN(C)CC(=O)[SiH3] → C/N=C\C(=O)[SiH3].CN: 65.0, 1.5
- CNNCCOC → CN.COCC=N: 67.3, -6.1
- CNN(C)CC(=O)[SiH3] → C=NCC(=O)[SiH3].CN: 70.6, -2.9
- CCC(NC)SC → C/C=C/SC.CN: 72.2, 17.9